Calculated barriers (gas phase, electronic energies; relative to separate molecules; ±0.7 kcal/mol)

Start: C#CBC=C.O=CC(F)Cl
→ C#CB(C=C)OCC(F)Cl: Ea = 8 kcal/mol  (addition)
→ C#C[C@@H](OBC=C)[C@H](F)Cl: Ea = 18 kcal/mol
→ C=CB=C=C[C@@H](O)[C@@H](F)Cl: Ea = 32 kcal/mol  (addition)
→ C#CBCCO/C=C(/F)Cl: Ea = 40 kcal/mol  (addition)